[R]C(O)=CC(=O)CCl (loss of chloromethane): calculated barriers for 6 substituents R (gas phase, electronic energies; products apart; closed-shell steps only; lowest routes found; ±0.7 kcal/mol)

R = cyanomethyl: N#CC/C(O)=C/C(=O)CCl → CCl.N#CCC(=O)C=C=O

R,barrier relative to R = H / kcal/mol,reaction energy / kcal/mol
trifluoromethoxy,-4.2,+14.3
bromo,-3.0,+14.3
dimethylphosphino,-0.5,+23.9
H,0.0,+24.2
2-furyl,+0.8,+24.1
cyanomethyl,+1.5,+23.2
(R = H: 65.5 kcal/mol)